Lowest calculated barriers found (electronic energies, gas phase; relative to the pair in contact; products in contact; from a machine-learned potential, ±0.03 eV)

{"reactant": "COc1ccccc1.[Cl-]", "reactions_ev": [{"product": "CCl.[O-]c1ccccc1", "reaction_energy": 0.83, "barrier": 1.31, "type": "substitution at carbon"}, {"product": "Cl.[O-]Cc1ccccc1", "reaction_energy": 1.72, "barrier": 4.44}]}